Computed reactions and their energies (electronic energies, gas phase; reactants and products apart; closed-shell steps only)

Reactions of CC(Br)/C(=C(/O)F)N(C)C

| product | reaction energy (kcal/mol) |
|---|---|
| C/C=C(\N(C)C)C(O)(F)Br | 1.1 ± 0.7 |
| CC(Br)C(=C=O)N(C)C.F | 13.6 ± 0.7 |
| C.C/N=C(\C(=O)F)C(C)Br | -8.6 ± 0.7 |
| CC(Br)=C=C(O)F.CNC | 40.4 ± 0.7 |

---

Reactions of F/C(Br)=C\S.OC/N=C/Br

| product | reaction energy (kcal/mol) |
|---|---|
| OCN[C@H](Br)[C@](F)(Br)C=S | -27.2 ± 0.7 |
| O/C=N/[C@H](Br)[C@@H](S)[C@H](F)Br | -39.3 ± 0.7 |
| OCN(CBr)C(F)(Br)C=S | -23.8 ± 0.7 |

---

Reactions of C/C=C/C(N)=C/S

| product | reaction energy (kcal/mol) |
|---|---|
| C/C=C/C(=[NH2+])C[S-] | 16.4 ± 0.5 |
| C[C@H]1C=C(N)[C@@H]1S | 9.8 ± 0.5 |
| CC/C=C(\[NH-])C=[SH+] | 47.9 ± 2.1 |
| C=C/C=C(/N)CS | 3.4 ± 0.5 |

---

Reactions of CCC(=N)C(=O)C(Cl)=C=O

| product | reaction energy (kcal/mol) |
|---|---|
| CCC1=NC(=O)C(Cl)C1=O | -16.5 ± 0.7 |
| CC.N#CC(=O)C(Cl)=C=O | 20.7 ± 0.7 |

---

Reactions of S[C@]12CC=C[C@H]1C2

| product | reaction energy (kcal/mol) |
|---|---|
| SC1C=CC=CC1 | -11.9 ± 0.5 |
| S=C1CC=CCC1 | -13.7 ± 0.5 |
| SC1=CCC=CC1 | -12.7 ± 0.5 |
| C=C/C=C\C(=C)S | 7.5 ± 0.5 |
| CC1C=CCC1=S | -11.5 ± 0.5 |
| SC1=CC=CCC1 | -13.4 ± 0.5 |
| C/C=C\C1CC1=S | 25.6 ± 0.5 |

---

Reactions of C=CC(O/C=C/COC)C(=O)OC

| product | reaction energy (kcal/mol) |
|---|---|
| COCC(C=O)C/C=C/C(=O)OC | -23.6 ± 0.5 |
| C=C[C@H]1OC[C@@H](COC)COC1=O | -9.7 ± 0.5 |

---

Reactions of C[C@]12C=C[C@H](COC(=O)O1)C2

| product | reaction energy (kcal/mol) |
|---|---|
| CC1=C[C@@H]2OC(=O)OC[C@@H]2C1 | -10.7 ± 0.4 |
| CC1=CC(COC(=O)O)C=C1 | -9.3 ± 0.5 |
| C[C@]12C[C@H]1/C=C\COC(=O)O2 | 20.2 ± 0.5 |
| C[C@@]1(OC=O)C=C[C@H](C=O)C1 | 1.9 ± 0.4 |

---

Reactions of C=CC(O)O/C=C\C(=O)OC

| product | reaction energy (kcal/mol) |
|---|---|
| C=CC=O.COC(=O)CC=O | 3.6 ± 0.4 |
| C=CC=O.COC(=O)/C=C\O | -0.9 ± 0.4 |
| C=C=CO/C=C\C(=O)OC.O | 33.9 ± 0.4 |

---

Reactions of C#C/C=C/OC(C=C)OC

| product | reaction energy (kcal/mol) |
|---|---|
| C#CC(C=O)C/C=C/OC | -11.3 ± 0.4 |
| C#C[C@H](C=O)[C@@H](C=C)OC | -8.7 ± 0.4 |

---

Reactions of CSC1(Cl)CCC1

| product | reaction energy (kcal/mol) |
|---|---|
| CSC1=CCC1.Cl | 20.1 ± 0.5 |
| C=C(CCCl)SC | -4.2 ± 0.5 |

---

Reactions of C=CC(O/C=C\C1CCC1)[N+](=O)[O-]

| product | reaction energy (kcal/mol) |
|---|---|
| O=NOC/C=C\O/C=C\C1CCC1 | 0.1 ± 0.9 |

---

Reactions of CCB(C)C(C)S

| product | reaction energy (kcal/mol) |
|---|---|
| CBCC.CC=S | 34.9 ± 0.5 |
| C=CB(C)CC.S | 23.5 ± 0.5 |